Lowest calculated barriers found (electronic energies, gas phase; reactants and products apart; closed-shell steps only; machine-learned potential)

# FC(F)(F)OC1=CCC1.S
  FC(F)(F)OC1(S)CCC1   Ea = 44.6 ± 0.7 kcal/mol, ΔE -23.4 ± 0.7 kcal/mol
  FC(F)(F)O[C@H]1CC[C@@H]1S   Ea = 52.4 ± 0.8 kcal/mol, ΔE -25.6 ± 0.7 kcal/mol
  C=C(CCS)OC(F)(F)F   Ea = 76.0 ± 2.1 kcal/mol, ΔE -26.8 ± 0.7 kcal/mol

# C1=CCC1.C=CC(=C)C
  C=C(C)[C@H](C)[C@H]1C=CC1   Ea = 36.4 ± 0.4 kcal/mol, ΔE -22.4 ± 0.4 kcal/mol

# O=C=NC(=O)C1=CN1
  N#COC1NC1=C=O   Ea = 43.5 ± 0.6 kcal/mol, ΔE 14.7 ± 0.6 kcal/mol
  O=CN1C(=O)C12C=N2   Ea = 46.8 ± 0.6 kcal/mol, ΔE 15.4 ± 0.6 kcal/mol

# N#CCc1cccnc1
  C1=NC1c1cccnc1   Ea = 79.0 ± 2.1 kcal/mol, ΔE 41.6 ± 0.6 kcal/mol

# OCc1cccnc1
  C1=CC2(CN=C1)CO2   Ea = 84.4 ± 0.6 kcal/mol, ΔE 41.1 ± 0.6 kcal/mol
  C1=CN=CC2(C1)CO2   Ea = 86.5 ± 0.6 kcal/mol, ΔE 42.0 ± 0.6 kcal/mol
  O/C=C1\C=CCN=C1   Ea = 88.9 ± 0.6 kcal/mol, ΔE 21.4 ± 0.6 kcal/mol
  C=O.c1ccncc1   Ea = 92.0 ± 0.6 kcal/mol, ΔE 19.4 ± 0.6 kcal/mol
  C1=CC2(C=NC1)CO2   Ea = 92.7 ± 0.6 kcal/mol, ΔE 41.1 ± 0.6 kcal/mol
  C1=NC=C2COC2C1   Ea = 109.4 ± 0.6 kcal/mol, ΔE 49.8 ± 0.6 kcal/mol
  OCC1C=C=CN=C1   Ea = 114.7 ± 0.6 kcal/mol, ΔE 76.1 ± 0.6 kcal/mol

# CC(=N)/C(C)=C(\O)F
  CC(=N)C(C)=C=O.F   Ea = 59.4 ± 0.6 kcal/mol, ΔE 18.3 ± 0.6 kcal/mol
  C.CC(=C=N)C(=O)F   Ea = 72.4 ± 0.6 kcal/mol, ΔE 17.8 ± 0.6 kcal/mol
  C.C/C(C#N)=C(/O)F   Ea = 106.0 ± 0.6 kcal/mol, ΔE 15.7 ± 0.6 kcal/mol

# FCc1cccnc1C1CO1
  CC(=O)c1ncccc1CF   Ea = 62.3 ± 2.2 kcal/mol, ΔE -31.9 ± 0.8 kcal/mol
  OC/C=c1\nccc\c1=C\F   Ea = 76.8 ± 0.8 kcal/mol, ΔE 10.4 ± 0.8 kcal/mol
  C=c1cccn/c1=C1/CO1.F   Ea = 78.3 ± 0.8 kcal/mol, ΔE 41.1 ± 0.8 kcal/mol
  FCC1=CC2C=NC1=CCO2   Ea = 88.7 ± 0.8 kcal/mol, ΔE 57.5 ± 0.8 kcal/mol
  FCC1=CC2C=NC1=COC2   Ea = 93.3 ± 0.8 kcal/mol, ΔE 57.8 ± 0.8 kcal/mol

# CC#Cc1cccnc1
  C=C=C=C1C=CC=NC1   Ea = 84.5 ± 0.6 kcal/mol, ΔE 39.9 ± 0.6 kcal/mol